[1,3] hydrogen shift: 15 computed examples (electronic energies, gas phase; closed-shell steps only)

barrier, reaction energy in kcal/mol
SCC=C=Cc1ccncc1 → S/C=C/C=C/c1ccncc1: 63.2 ± 0.8, -16.2 ± 0.8
O=C1[C@@H]2C(F)[C@@H]12 → OC1=C2[C@H]1[C@@H]2F: 88.5 ± 0.5, +39.0 ± 0.4
CC(C)CC=C=C[N+](=O)[O-] → CC(C)CC=C=C=[N+]([O-])O: 59.8 ± 0.8, +31.1 ± 0.7
O=COC(=O)CF → O=CO/C(O)=C\F: 76.2 ± 0.5, +17.3 ± 0.5
C[Si](C)(C)CC=C=CO → C[Si](C)(C)C/C=C\C=O: 47.9 ± 0.6, -25.0 ± 0.6
C=C(S)NC(O)F → C=C([S-])[NH2+]C(O)F: 35.9 ± 0.5, +21.0 ± 0.5
C=C=CCc1ccco1 → C=C/C=C/c1ccco1: 64.1 ± 0.4, -19.5 ± 0.4
CN1C=C=COC(O)=C1 → CN1C=C=COC(=O)C1: 45.7 ± 0.7, -21.4 ± 0.6
O/N=C1/C/C(=N\S)C=NP1O → O=NC1C/C(=N\S)C=NP1O: 69.6 ± 0.8, +13.7 ± 0.8
CSCC=C=CS(C)=O → CSC[CH-]C#C[S+](C)O: 48.0 ± 0.6, +31.4 ± 0.6
CC=C=CN → C/C=C/C=N: 51.0 ± 0.4, -19.4 ± 0.3
C=CCC=C=CS(C)(=O)=O → C=C/C=C\C=C/S(C)(=O)=O: 71.5 ± 0.7, -16.9 ± 0.7
COCCC(=O)CCl → COC/C=C(\O)CCl: 74.3 ± 0.6, +6.6 ± 0.6
CS(=O)(=O)CC=C=CCN → CS(=O)(O)=CC=C=CCN: 67.7 ± 0.7, +44.3 ± 0.7
CN1OCSC=C=C1N → C[NH+]1OCSC=C=C1[NH-]: 45.8 ± 0.6, +29.0 ± 0.6